Calculated reaction energies (gas phase, electronic energies; reactants and products apart; closed-shell steps only; ±0.6 kcal/mol)

C1N2N1N2[CH:2]=[CH2:1].CC(=O)[NH:3]PO>>CC(=O)[N:3](PO)[CH:2](N1N2CN21)[CH3:1]
broken N3–H4; formed C1–H4, C2–N3
energy change -18.2 kcal/mol

CCO[C:1]1(SC)[CH2:2][CH2:3][CH2:4]1>>CCO[C:1](SC)=[CH2:4].[CH2:2]=[CH2:3]
broken C1–C2, C3–C4
energy change +24.7 kcal/mol

CSC1([O:3][CH2:2][CH3:1])CCC1>>CSC1([OH:3])CCC1.[CH2:1]=[CH2:2]
broken C1–H4, C2–O3; formed O3–H4
energy change +19.8 kcal/mol

CC[O:1][C:2]1(SC)CC[CH2:3]1>>CC[OH:1].CS[C:2]1=[CH:3]CC1
broken O1–C2, C3–H4; formed O1–H4
energy change +21.7 kcal/mol

C=C1C[C@@H]2OC[C@:1]([NH2:2])([C@H]1C)[O:3]2>>C=C1C[C@@H]([OH:3])OC[C:1](=[NH:2])[C@H]1C
broken C1–O3, N2–H4; formed O3–H4
energy change +17.7 kcal/mol

C=C1C[C@@H]2OC[C@@:1]([NH2:2])(O2)[C@H:3]1C>>C=C(CC1OC[C:1](=[NH:2])O1)[CH2:3]C
broken C1–C3, N2–H4; formed C3–H4
energy change +10.7 kcal/mol

C=C1C[C@@H]2O[CH2:1][C@@:2]([NH2:3])(O2)[C@H]1C>>C=C1C[C@H](O[CH3:1])O[C:2](=[NH:3])[C@H]1C
broken C1–C2, N3–H4; formed C1–H4
energy change +17.4 kcal/mol

CC1=C[CH2:1][C@@H:2]([Cl:3])[C@H]1C>>CC1=C[CH:1]=[CH:2]C1C.[ClH:3]
broken C1–H4, C2–Cl3; formed Cl3–H4
energy change +15.6 kcal/mol

CC1=CC[C@@H:1]([Cl:2])[C@H:3]1C>>CC1=CC[CH2:1][C:3]1(C)[Cl:2]
broken C1–Cl2, C3–H4; formed C1–H4, Cl2–C3
energy change -3.6 kcal/mol

CC1=C[CH2:1][C@@H:2]([Cl:3])[C@H]1C>>CC1=C[C@@H:1]([Cl:3])[CH2:2][C@H]1C
broken C1–H4, C2–Cl3; formed C1–Cl3, C2–H4
energy change -1.3 kcal/mol

CC1=C[CH2:1][C@@H](Cl)[C@H:2]1[CH3:3]>>CC1=[CH:2]C(Cl)[CH:1]=C1.[CH4:3]
broken C1–H4, C2–C3; formed C3–H4
energy change +20.3 kcal/mol

C[C:1]1=[CH:2]C[C@@H](Cl)[C@H]1[CH3:3]>>C[C@@:1]12[C@@H]([C@H](Cl)C[CH2:2]1)[CH2:3]2
broken C3–H4; formed C1–C3, C2–H4
energy change +6.3 kcal/mol

O=[C:4]=[CH:3]C[C:2](P)=[CH2:1]>>O=[C:4]1[CH2:1][C@:2]2(P)C[C@@H:3]21
formed C1–C4, C2–C3
energy change +1.7 kcal/mol

C=C(C[CH:2]=[C:3]=O)[PH2:1]>>C=C1C[CH2:2][C:3](=O)[PH:1]1
broken P1–H4; formed P1–C3, C2–H4
energy change -23.8 kcal/mol

O=[C:4]=[CH:3]CC(=[CH2:1])[PH2:2]>>O=[C:4]1[CH2:1]C(=[PH:2])C[CH2:3]1
broken P2–H5; formed C1–C4, C3–H5
energy change -23.6 kcal/mol

CC(=[CH2:1])[P:2](C)[Br:3]>>C/C([CH2:1][Br:3])=[P:2]/C
broken P2–Br3; formed C1–Br3
energy change +20.5 kcal/mol

C=C(C)[P:1]([CH3:2])[Br:3]>>C=C(C)[P:1]=[CH2:2].[BrH:3]
broken P1–Br3, C2–H4; formed Br3–H4
energy change +41.2 kcal/mol

C[C:2](=[CH2:1])[P:3](C)[Br:4]>>C[C:2]1([Br:4])[CH2:1][P:3]1C
broken P3–Br4; formed C1–P3, C2–Br4
energy change +19.7 kcal/mol

C[C:2](=[CH2:1])[P:3](Br)[CH3:4]>>C[C:2]1([CH3:4])[CH2:1][P:3]1Br
broken P3–C4; formed C1–P3, C2–C4
energy change +1.1 kcal/mol